Substituent effects on [R]C1C(=O)NC(=O)C1[SiH3] ([1,3] hydrogen shift), computed (gas phase, electronic energies; closed-shell steps only; lowest routes found; machine-learned potential, ±0.03 eV)

R = trifluoromethyl: O=C1NC(=O)[C@@H](C(F)(F)F)[C@@H]1[SiH3] → O=C1N=C(O)[C@@H]([SiH3])[C@@H]1C(F)(F)F

| R | barrier relative to R = H (eV) | reaction energy (eV) |
|---|---|---|
| cyano | -0.01 | 0.66 |
| cyclopropyl | -0.01 | 0.71 |
| trifluoromethyl | 0.00 | 0.68 |
| H | 0.00 | 0.72 |
| difluoromethyl | 0.15 | 0.68 |
(R = H: 2.34 eV)